Calculated relative energies of isomers, kcal/mol (gas phase, no zero-point energy; best shapes found; machine-learned potential, ±0.7 kcal/mol)

| isomer | energy |
|---|---|
| C=C1OC(CCF)SC1=C | 0.0 |
| C=C=C(C)SC(=O)CCF | 7.5 |
| CC#CCOC(=S)CCF | 20.3 |
| C=C=C(C)OC(=S)CCF | 22.7 |
| C=C=C(C)S/C(O)=C/CF | 24.5 |